Calculated reactions, lowest barriers found (gas phase, no zero-point energy; relative to separate molecules; ±4 kJ/mol)

C=C(F)C(C)C.O=C(F)OCS
  CC(C)=C(F)CC(O)(F)OCS   activation energy 181 kJ/mol; ΔE -15 kJ/mol
  CC(C)C(F)(F)CC(=O)OCS   activation energy 189 kJ/mol; ΔE -113 kJ/mol
  CC(C)/C(F)=C\C(O)(F)OCS   activation energy 313 kJ/mol; ΔE +5 kJ/mol